Easiest reactions found, calculated (gas phase, electronic energies; products apart; machine-learned potential)

From O=C(F)C1=CN=C=CO1

| product | reaction energy (kcal/mol) | barrier (kcal/mol) |
|---|---|---|
| C#C/N=C\C(=O)C(=O)F | -11.5 ± 0.6 | 23.7 ± 0.6 |
| C#CC(=O)F.N#CC=O | -8.9 ± 0.6 | 37.5 ± 0.7 |
| O=C(F)C12C=NC1=CO2 | +32.5 ± 0.7 | 58.3 ± 2.1 |
| O=C(F)C1C=NC#CO1 | +45.5 ± 0.6 | 85.3 ± 0.7 |